Isomers, calculated energies in kJ/mol (gas phase, no zero-point energy; best shapes found)

C=C1OC(=N)C1N/C(S)=N/C  0
C=C1OC(=N)C1N/C(S)=N\C  29 ± 3
C=NC(=S)[C@]1(N)OC(=C)[C@@H]1N  38 ± 3
C=C1O[C@@]23NCN[C@]2(S)N[C@@H]13  74 ± 3
C=N[C@]1(S)N[C@H]2C(=C)O[C@]21N  91 ± 3
C=N[C@]1(S)N[C@@H](C(=C)[O-])C1=[NH2+]  192 ± 3

O=C/C(Cl)=C1\N=CCO1  0
O=C/C(Cl)=C1/N=CCO1  13 ± 3
O=C=C(Cl)C1=NCCO1  22 ± 3
O=CCN=C=C(Cl)C=O  91 ± 3
O=C1C(Cl)=C2OCCN12  96 ± 3

C/C=C/C(=O)O  0
O=C(O)C1CC1  29 ± 1
OC1=CCCO1  91 ± 1
C=CC=C(O)O  105 ± 1
O=C=CCCO  121 ± 1
CCC1OC1=O  122 ± 1
OC(O)=C1CC1  197 ± 1

N[C@H]1CC(=O)[C@@H](Cl)C[SiH2]1  0
NC1CC(O)=C(Cl)C[SiH2]1  19 ± 3
O=C1CC([SiH2]CCCl)N1  22 ± 3
O[C@]12C[C@H](N1)[SiH2]C[C@@H]2Cl  56 ± 3
C=C(N)[SiH2]CC(Cl)C=O  67 ± 3
C=C(O)C(Cl)C[SiH2]C=N  103 ± 3

C#C/N=C1/NC(C)S1  0
C#C/N=C([S-])/[NH+]=C/C  51 ± 2
C#C/N=C([S-])/[NH+]=C\C  70 ± 2

CC1(C=O)CCC1=O  0
C=C(C)C(=C)OC=O  3 ± 1
CC1=C(OC=O)CC1  32 ± 1

CN/N=C(/C)CP=O  0
C/N=N/C1(C)CP1O  17 ± 2
C/N=N/C1CP(O)C1  21 ± 2
C=NNC(=C)CPO  46 ± 2
C=C(CPO)/N=N/C  47 ± 2
CN1CC(CPO)=N1  70 ± 2
C=C1C[PH]2(O)N(C)N12  135 ± 2
C=C(C[P-]O)/N=[NH+]/C  166 ± 9

C=C1CCNC1(C)C  0
C=NC(C)(C)C(=C)C  58 ± 2
C=NCC(C)=C(C)C  64 ± 2

C[C@H]1CNPC=N[C@]1(C)O  0
C/C=C/NPC/N=C(/C)O  6 ± 3
CC(=O)C(C)CNPC=N  11 ± 3
C=C(O)C(C)CNPC=N  54 ± 3

Cc1c[nH]sc1=O  0
CC1(C=N)SC1=O  87 ± 2
Cc1cn[sH+]c1[O-]  141 ± 2
C/C(C#[O+])=C/N[S-]  168 ± 2
CC1=C([O-])[S+]=NC1  183 ± 9
C/C(C=N)=C1\OS1  247 ± 2